Computed reactant, transition state and product (electronic energies, gas phase; machine-learned potential, ±3 kJ/mol)

COOCOC(F)(F)F.C[S-] → COC=O.CS.[O-]C(F)(F)F (loss of methanethiol)

Start (Å)
C 2.4 0.6 1.2
O 1.5 1.3 0.3
O 0.9 0.2 -0.4
C -0.5 0.3 -0.1
O -0.7 -0.2 1.3
C -1.4 0.6 2.1
F -2.6 0.9 1.6
F -0.8 1.8 2.3
F -1.5 0.1 3.3
H 1.9 0.0 1.9
H 3.1 0.0 0.7
H 2.9 1.5 1.7
H -0.9 1.3 -0.2
H -1.0 -0.4 -0.8
C -0.6 -1.7 -3.1
S -2.2 -1.5 -2.4
H 0.2 -1.3 -2.5
H -0.5 -1.3 -4.2
H -0.3 -2.8 -3.2

Saddle point (Å), 24 kJ/mol above the start
C 2.5 0.6 1.1
O 1.7 1.4 0.3
O 0.8 0.2 -0.5
C -0.5 0.3 -0.2
O -0.7 -0.2 1.2
C -1.5 0.6 2.0
F -2.7 0.9 1.5
F -0.9 1.8 2.2
F -1.6 0.0 3.1
H 1.9 0.1 1.9
H 3.1 -0.1 0.6
H 3.2 1.3 1.6
H -0.9 1.3 -0.3
H -1.2 -0.4 -0.9
C -0.5 -1.7 -2.9
S -2.1 -1.5 -2.1
H 0.3 -1.2 -2.3
H -0.5 -1.3 -3.9
H -0.3 -2.8 -2.9

Product (Å), -425 kJ/mol from the start
C 1.3 1.5 0.3
O 0.5 2.3 -0.6
O 1.2 1.1 -2.4
C 0.5 1.9 -1.9
O -0.3 -1.1 1.4
C -0.6 -1.0 2.6
F -1.8 -0.4 2.9
F 0.3 -0.3 3.4
F -0.7 -2.2 3.3
H 0.8 0.6 0.6
H 2.3 1.2 -0.2
H 1.5 2.1 1.1
H -0.2 2.5 -2.4
H -1.6 -0.5 -0.0
C -0.5 -1.7 -1.7
S -1.9 -0.6 -1.3
H 0.4 -1.1 -1.9
H -0.8 -2.2 -2.6
H -0.4 -2.4 -0.9

Changing bonds at start, saddle and product (Å; atoms numbered as listed): O2-O3 1.47, 1.75, 2.26; C4-O5 1.46, 1.49, 4.53; C4-H14 1.11, 1.20, 3.66; O2-C4 2.29, 2.49, 1.33; H14-S16 2.30, 1.89, 1.36